[1,4] hydrogen shift, calculated reaction energy and barrier (electronic energies, gas phase; closed-shell steps only; machine-learned potential)

reaction energy, barrier in kcal/mol
[NH2+]=CO[O-] → N=COO: -15.2 ± 0.3, 0.8 ± 0.3
CN=C=C(C)NSN → CN[C]/C(C)=N/SN: 16.7 ± 0.6, 41.8 ± 0.6
CBC(C)=C=C(F)OC → C=[O+]/C(F)=C/C(C)=[BH-]\C: 21.7 ± 2.1, 42.3 ± 0.6
C/C=C(/C=N)OC → C=[O+][C-](C=N)CC: 35.0 ± 0.5, 58.3 ± 0.5
C#CSCN=C=NC → C=[C-]/[S+]=C/N=C=NC: 34.4 ± 0.6, 60.9 ± 0.6
C[C@]12C[C@H]1C(=N)O[SiH2]2 → C[C@]12C[C@H]1C(=[NH2+])O[SiH-]2: 31.8 ± 0.6, 70.5 ± 0.6